Computed activation energies (electronic energies, gas phase; relative to separate molecules; machine-learned potential)

Start: C/C=C/NN.ONC1CCC1

| product | barrier (kcal/mol) |
|---|---|
| CCC(NN)ONC1CCC1 | 38.2 ± 0.8 |

---

Start: CCC1OCC=C=CS1

| product | barrier (kcal/mol) |
|---|---|
| CCC1OCC=C1C=S | 41.8 ± 0.8 |
| C#CCCOC(=S)CC | 42.2 ± 0.6 |
| C=C/C=C/SC(=O)CC | 46.6 ± 0.7 |
| C/C=C/OC/C=C/C=S | 53.5 ± 0.7 |
| C#C/C=C\OC(S)CC | 55.3 ± 0.6 |

---

Start: CNC(F)(F)C(C)S

| product | barrier (kcal/mol) |
|---|---|
| C/N=C(\F)C(C)S.F | 46.1 ± 0.6 |
| CN/C(F)=C(\C)S.F | 50.4 ± 0.6 |
| CC(S)=C(F)F.CN | 76.9 ± 0.6 |
| CNC(F)(F)C(C)=S.[H][H] | 83.8 ± 0.6 |
| CC=S.CNC(F)F | 93.7 ± 0.6 |

---

Start: C[Si]1=[NH+][CH-]C1O.O=C(C=S)CS

| product | barrier (kcal/mol) |
|---|---|
| C[Si]1=[NH+][CH-]C1OS/C=C(/O)CS | 43.2 ± 0.8 |

---

Start: CC1=CCC1C=O

| product | barrier (kcal/mol) |
|---|---|
| C=C/C(C)=C\C=O | 29.2 ± 0.3 |
| C=C=CC/C=C/O | 56.3 ± 0.4 |
| C=C1[C@@H]2C[C@H]1[C@@H]2O | 58.5 ± 0.4 |
| C[C@]12C=C[C@H]1[C@H]2O | 64.2 ± 0.3 |
| C[C@]12C=C[C@H]1CO2 | 74.3 ± 0.3 |

---

Start: CC(=O)C([SiH3])C=O

| product | barrier (kcal/mol) |
|---|---|
| C/C(=C/C=O)O[SiH3] | 25.3 ± 0.5 |
| CC(=O)/C=C/O[SiH3] | 26.5 ± 0.5 |
| CC(=O)/C([SiH3])=C/O | 57.8 ± 0.5 |

---

Start: C=NC(C)C=O.N=C(F)C(F)Cl

| product | barrier (kcal/mol) |
|---|---|
| C=N[C@H](C)[C@@H](O)/N=C(\F)[C@H](F)Cl | 37.6 ± 0.8 |

---

Start: CON1NCC1=C=O

| product | barrier (kcal/mol) |
|---|---|
| COC(=O)C1=NNC1 | 21.0 ± 0.6 |
| C=O.O=CC1=NNC1 | 24.2 ± 0.6 |
| CO/N=[NH+]/CC#C[O-] | 27.5 ± 2.1 |
| CO.O=C=C1CN=N1 | 29.4 ± 0.6 |
| CO/N=C1\CNC1=O | 31.0 ± 2.1 |